Calculated reactions, lowest barriers found (gas phase, electronic energies; products apart; closed-shell steps only)

# CCN(CC)C(=N)CCF
→ C=C.CC/N=C(/N)CCF: barrier 234 ± 3 kJ/mol, energy change +88 ± 3 kJ/mol
→ CCN(CC)/C(N)=C/CF: barrier 253 ± 3 kJ/mol, energy change +34 ± 3 kJ/mol
→ C=CC(=N)N(CC)CC.F: barrier 260 ± 3 kJ/mol, energy change +49 ± 3 kJ/mol
→ C=C.CCNC(=N)CCF: barrier 330 ± 3 kJ/mol, energy change +82 ± 3 kJ/mol
→ CCN(CC)C(=N)C(C)F: barrier 371 ± 3 kJ/mol, energy change -7 ± 3 kJ/mol
→ CCF.CCN(C#N)CC: barrier 437 ± 3 kJ/mol, energy change +62 ± 3 kJ/mol

---

# S=C1CCN1
→ SC1=NCC1: barrier 202 ± 2 kJ/mol, energy change +53 ± 1 kJ/mol
→ C=[NH+]C(=C)[S-]: barrier 209 ± 2 kJ/mol, energy change +117 ± 2 kJ/mol
→ C=C.N=C=S: barrier 225 ± 2 kJ/mol, energy change +46 ± 1 kJ/mol
→ SC1=CCN1: barrier 303 ± 1 kJ/mol, energy change +101 ± 2 kJ/mol
→ [S-]C1=CC[NH2+]1: barrier 351 ± 2 kJ/mol, energy change +132 ± 1 kJ/mol
→ N=CCC=S: barrier 408 ± 1 kJ/mol, energy change +37 ± 1 kJ/mol

---

# B/C(C=C)=N/NC[SiH2]C(=O)O
→ BC(=C/C)/N=N/C[SiH2]C(=O)O: barrier 118 ± 3 kJ/mol, energy change +1 ± 3 kJ/mol
→ B/C(=C/C[SiH2]C(=O)O)[N-][NH+]=C: barrier 235 ± 3 kJ/mol, energy change +54 ± 3 kJ/mol
→ C/C=C1\BN1NC[SiH2]C(=O)O: barrier 292 ± 9 kJ/mol, energy change +22 ± 3 kJ/mol

---

# O=C/C=C1\CCCN1O
→ O/C=C\C1=CCCN1O: barrier 124 ± 3 kJ/mol, energy change +47 ± 3 kJ/mol
→ O=CC(O)C1=NCCC1: barrier 218 ± 9 kJ/mol, energy change -137 ± 3 kJ/mol
→ O/C=C\[C@]12C[C@H]1CN2O: barrier 308 ± 3 kJ/mol, energy change +187 ± 3 kJ/mol
→ O=CC[C@]12C[C@H]1CN2O: barrier 426 ± 9 kJ/mol, energy change +170 ± 3 kJ/mol
→ CCC/C(=C\C=O)N=O: barrier 458 ± 3 kJ/mol, energy change +92 ± 9 kJ/mol

---

# C=C1C[C@H](F)[C@H]1F
→ C=C1C=CC1F.F: barrier 287 ± 2 kJ/mol, energy change +71 ± 2 kJ/mol
→ C=C1CC=C1F.F: barrier 293 ± 2 kJ/mol, energy change +63 ± 2 kJ/mol
→ FCC1=CC(F)C1: barrier 296 ± 2 kJ/mol, energy change +20 ± 2 kJ/mol
→ C=C1C=C(F)C1.F: barrier 299 ± 2 kJ/mol, energy change +61 ± 2 kJ/mol
→ CC(/C=C/F)=C\F: barrier 334 ± 2 kJ/mol, energy change -26 ± 2 kJ/mol
→ FC[C@@]12C[C@H]1[C@H]2F: barrier 341 ± 2 kJ/mol, energy change +84 ± 2 kJ/mol
→ C=CC(F)C(=C)F: barrier 415 ± 2 kJ/mol, energy change -7 ± 2 kJ/mol

---

# CC1=NC(C)(C)C(=O)C1
→ C=C1CC(=O)C(C)(C)N1: barrier 299 ± 3 kJ/mol, energy change +35 ± 3 kJ/mol
→ CC1=NC(C)(C)C(O)=C1: barrier 305 ± 3 kJ/mol, energy change +27 ± 3 kJ/mol
→ CC(C)=N/C(C)=C\C=O: barrier 308 ± 3 kJ/mol, energy change +83 ± 3 kJ/mol
→ C.CC1=CC(=O)C(C)=N1: barrier 334 ± 3 kJ/mol, energy change +99 ± 3 kJ/mol

---

# C=NC1C=N1
→ C1=NCN=C1: barrier 89 ± 8 kJ/mol, energy change -196 ± 2 kJ/mol
→ C/N=C\C#N: barrier 94 ± 9 kJ/mol, energy change -166 ± 1 kJ/mol
→ [C-]#[N+]CN=C: barrier 165 ± 2 kJ/mol, energy change -80 ± 1 kJ/mol
→ C=N[C]C=N: barrier 210 ± 2 kJ/mol, energy change +15 ± 2 kJ/mol
→ C#N.C1=NC1: barrier 211 ± 2 kJ/mol, energy change +24 ± 1 kJ/mol

---

# NSC1=C=CCCC(N)C1
→ N=[S+][C-]1C=CCCC(N)C1: barrier 96 ± 3 kJ/mol, energy change -48 ± 3 kJ/mol
→ NS[C@]12C=CCC[C@@]1(N)C2: barrier 281 ± 9 kJ/mol, energy change -87 ± 3 kJ/mol

---

# N=C1OC1O
→ NC(=O)C=O: barrier 41 ± 1 kJ/mol, energy change -174 ± 2 kJ/mol
→ N=C(O)C=O: barrier 67 ± 1 kJ/mol, energy change -129 ± 1 kJ/mol
→ O=CO.[C-]#[NH+]: barrier 107 ± 1 kJ/mol, energy change -50 ± 1 kJ/mol

---

# C/C(N)=C/N1CCC1=O
→ C/C(N)=C/N=C=O.C=C: barrier 215 ± 3 kJ/mol, energy change +72 ± 3 kJ/mol
→ CC(=N)C1NCCC1=O: barrier 250 ± 3 kJ/mol, energy change -7 ± 3 kJ/mol
→ CCC(=O)/N=C\C(C)=N: barrier 263 ± 9 kJ/mol, energy change +24 ± 3 kJ/mol
→ C/C(N)=C/N1CC=C1O: barrier 382 ± 3 kJ/mol, energy change +143 ± 3 kJ/mol
→ CC(=N)CN1CCC1=O: barrier 384 ± 3 kJ/mol, energy change +13 ± 3 kJ/mol

---

# CCSC#CC1(N)CC1
→ C=C.NC1(C=C=S)CC1: barrier 181 ± 3 kJ/mol, energy change +65 ± 3 kJ/mol
→ CCSC#CC1([NH3+])[CH-]C1: barrier 304 ± 3 kJ/mol, energy change +294 ± 3 kJ/mol
→ C#CSCC.N=C1CC1: barrier 385 ± 3 kJ/mol, energy change +155 ± 3 kJ/mol
→ C#CSCC.NC1=CC1: barrier 389 ± 3 kJ/mol, energy change +209 ± 3 kJ/mol
→ CCS/C=C1/NC12CC2: barrier 395 ± 3 kJ/mol, energy change +75 ± 3 kJ/mol

---

# C[C@H]1CCOC[C@@H]1ON
→ C=C[C@H](C)[C@H](CO)ON: barrier 367 ± 3 kJ/mol, energy change +56 ± 3 kJ/mol
→ C=C(ON)C(C)CCO: barrier 373 ± 3 kJ/mol, energy change +37 ± 3 kJ/mol